[R]C=O with furan (addition): calculated barriers for 6 substituents R (gas phase, electronic energies; relative to separate molecules; lowest routes found)

R = carbamoyl: NC(=O)C=O.c1ccoc1 → NC(=O)C(=O)C1C=CCO1

barrier, eV
CC(=O)OC=O.c1ccoc1 → CC(=O)OC(=O)C1C=CCO1: 1.95 ± 0.02
CC(=O)CC=O.c1ccoc1 → CC(=O)CC(=O)C1C=CCO1: 2.04 ± 0.02
NC(=O)C=O.c1ccoc1 → NC(=O)C(=O)C1C=CCO1: 2.05 ± 0.03
CP(C)C=O.c1ccoc1 → CP(C)C(=O)C1C=CCO1: 2.08 ± 0.03
O=CO.c1ccoc1 → O=C(O)C1C=CCO1: 2.15 ± 0.01
Cc1ccc(C=O)cc1.c1ccoc1 → Cc1ccc(C(=O)C2C=CCO2)cc1: 2.16 ± 0.02